Computed reactions, easiest found (electronic energies, gas phase; products apart; closed-shell steps only; from a machine-learned potential)

{"reactant": "N/C(Cl)=C(/CF)C(=O)S", "reactions_kj_mol": [{"product": "N=C(Cl)/C(CF)=C(\\O)S", "barrier": 39, "reaction_energy": 32, "error": 3, "type": "[1,5] hydrogen shift"}, {"product": "N/C(Cl)=C(/CF)C(O)=S", "barrier": 122, "reaction_energy": 8, "error": 3, "type": "[1,3] hydrogen shift"}, {"product": "N=C(Cl)C(=C=O)CF.S", "barrier": 175, "reaction_energy": 137, "error": 3, "type": "loss of hydrogen sulfide"}, {"product": "Cl.N=C=C(CF)C(=O)S", "barrier": 231, "reaction_energy": 118, "error": 3, "type": "loss of hydrogen chloride"}]}

---

{"reactant": "CCNC(=C=O)SC", "reactions_kj_mol": [{"product": "CC[NH+]=C=C([O-])SC", "barrier": 107, "reaction_energy": 47, "error": 2, "type": "[1,2] shift of a group"}, {"product": "CC=N.CSC#CO", "barrier": 279, "reaction_energy": 184, "error": 2}, {"product": "CSC1=C(O)CCN1", "barrier": 312, "reaction_energy": -41, "error": 2}]}

---

{"reactant": "C[C@@]1(CF)C[C@H](N)CO1", "reactions_kj_mol": [{"product": "C=C(C)CF.N=CCO", "barrier": 288, "reaction_energy": 126, "error": 3}, {"product": "C/C(=C/C(N)CO)CF", "barrier": 364, "reaction_energy": 64, "error": 3}, {"product": "CC1=CC(N)CO1.CF", "barrier": 369, "reaction_energy": 92, "error": 9, "type": "loss of fluoromethane"}, {"product": "C/C(=C\\F)CC(N)C=O.[H][H]", "barrier": 371, "reaction_energy": 153, "error": 3, "type": "loss of hydrogen"}, {"product": "C=C(N)CC(C)(O)CF", "barrier": 374, "reaction_energy": 2, "error": 3}, {"product": "CC(C)(CF)OCC=N", "barrier": 421, "reaction_energy": 63, "error": 3}, {"product": "COC(C)(CF)CC=N", "barrier": 434, "reaction_energy": 73, "error": 3}]}

---

{"reactant": "CC1(Cl)CCN1CCN", "reactions_kj_mol": [{"product": "CC(Cl)CC/N=C/CN", "barrier": 266, "reaction_energy": -31, "error": 9}, {"product": "C=C(C)Cl.C=NCCN", "barrier": 268, "reaction_energy": 83, "error": 9, "type": "retro-[2+2] cycloaddition"}, {"product": "C=C(Cl)CCNCCN", "barrier": 291, "reaction_energy": 7, "error": 3}, {"product": "C=CN1CCC1(C)Cl.N", "barrier": 295, "reaction_energy": 43, "error": 3, "type": "loss of ammonia"}, {"product": "C=CN.CC1(Cl)CCN1", "barrier": 318, "reaction_energy": 71, "error": 3}]}

---

{"reactant": "CC(C)=C(F)C1NS1", "reactions_kj_mol": [{"product": "CC(C)=C(F)/C=[NH+]\\[S-]", "barrier": 122, "reaction_energy": 1, "error": 9, "type": "ring opening"}, {"product": "CC(C)=C(F)[CH-][S+]=N", "barrier": 213, "reaction_energy": 32, "error": 2, "type": "ring opening"}, {"product": "CC(C)=C=C1NS1.F", "barrier": 342, "reaction_energy": 143, "error": 2, "type": "loss of hydrogen fluoride"}]}

---

{"reactant": "C=NCCC(C)S", "reactions_kj_mol": [{"product": "CC1CCNCS1", "barrier": 153, "reaction_energy": -62, "error": 2}, {"product": "C=NC/C=C/C.S", "barrier": 298, "reaction_energy": 92, "error": 2, "type": "loss of hydrogen sulfide"}, {"product": "C=CCCN=C.S", "barrier": 303, "reaction_energy": 98, "error": 2, "type": "loss of hydrogen sulfide"}, {"product": "C=NCC.CC=S", "barrier": 357, "reaction_energy": 96, "error": 2}, {"product": "C.C=NCCC=S", "barrier": 378, "reaction_energy": 88, "error": 9, "type": "loss of methane"}, {"product": "C=NCCCCS", "barrier": 378, "reaction_energy": 12, "error": 2}]}